Lowest calculated barriers found (electronic energies, gas phase; reactants and products apart; closed-shell steps only; from a machine-learned potential)

Start: OCC1=CCN1O

| product | reaction energy (kcal/mol) | barrier (kcal/mol) | kind |
|---|---|---|---|
| C=C/C(CO)=N/O | -24.8 ± 0.5 | 19.0 ± 0.5 | ring opening |
| OCC1=NCC1O | -38.3 ± 0.5 | 48.1 ± 0.5 | [1,3] shift of a group |
| ON1CCC12CO2 | 2.7 ± 0.5 | 57.9 ± 0.5 |  |
| O=NC/C=C/CO | -4.0 ± 0.5 | 61.7 ± 2.1 |  |
| [O-][N+]1=C(CO)CC1 | -11.9 ± 0.5 | 63.6 ± 0.5 | [1,4] hydrogen shift |

Start: C#CC(F)(CF)CN(C)C=C

| product | reaction energy (kcal/mol) | barrier (kcal/mol) | kind |
|---|---|---|---|
| C#C/C(=C/F)CN(C)C=C.F | 8.4 ± 0.8 | 64.5 ± 0.8 | loss of hydrogen fluoride |

Start: C#CNCO.NC1=NCCC1

| product | reaction energy (kcal/mol) | barrier (kcal/mol) | kind |
|---|---|---|---|
| C=C(NCO)C1(N)CCC=N1 | -38.0 ± 0.8 | 36.5 ± 0.8 | addition |

Start: C=CC(C)OP.CC1=NONC1

| product | reaction energy (kcal/mol) | barrier (kcal/mol) | kind |
|---|---|---|---|
| C/C(=C/CC1(C)CNON1)OP | -10.9 ± 0.8 | 38.8 ± 0.8 | addition |
| CC1=NON(CCC(C)OP)C1 | -22.2 ± 0.8 | 54.3 ± 0.9 | addition |
| CC1=NON([C@H](C)[C@H](C)OP)C1 | -21.5 ± 0.8 | 57.6 ± 0.9 | addition |

Start: NOC1(Cl)CNN1

| product | reaction energy (kcal/mol) | barrier (kcal/mol) | kind |
|---|---|---|---|
| Cl.NOC1=NNC1 | 11.0 ± 0.5 | 29.6 ± 0.5 | loss of hydrogen chloride |

Start: C/C(=C\Br)C(=C=O)ON

| product | reaction energy (kcal/mol) | barrier (kcal/mol) | kind |
|---|---|---|---|
| CC1=C(ON)C(=O)C1Br | -14.2 ± 0.6 | 17.3 ± 0.6 | ring closure (ring of 4) |
| CC(=C=C=O)C(Br)[NH2+][O-] | 21.2 ± 0.6 | 37.1 ± 0.6 | [2,3] sigmatropic shift |
| C/C(CBr)=C1/ONC1=O | -21.4 ± 0.6 | 60.1 ± 0.6 |  |